Isomers by computed energy, kcal/mol (gas phase, electronic energies; best shapes found; ±0.7 kcal/mol)

| isomer | energy |
|---|---|
| CNC(C)/C=C1\[SiH2]C=C1C | 0.0 |
| CN[C@H](C)/C=C1/[Si@H]2C[C@@]12C | 24.1 |
| CN[C@H](C)C#C[C@]1(C)C[SiH2]1 | 33.4 |